Calculated reactions, lowest barriers found (gas phase, no zero-point energy; reactants and products apart; from a machine-learned potential, ±0.7 kcal/mol)

C=NCC.CBC
* C.C=NC(C)BC, barrier 35.4 kcal/mol, ΔE -0.4 kcal/mol
C/N=C/Oc1ccccc1.CBC
* C/N=C/OC1=CCC=CC1B(C)C, barrier 40.6 kcal/mol, ΔE -1.2 kcal/mol
* C/N=C/O[C@H]1C=C[C@H](B(C)C)C=C1, barrier 42.3 kcal/mol, ΔE -1.2 kcal/mol
* C/N=C/OC1(B(C)C)C=CCC=C1, barrier 42.9 kcal/mol, ΔE 2.9 kcal/mol
C=NCCC#N.CBC
* C=NCCC=NB(C)C, barrier 9.3 kcal/mol, ΔE -35.6 kcal/mol
* C=C=[N+](CN=C)[BH-](C)C, barrier 47.0 kcal/mol, ΔE 16.4 kcal/mol
* CBCCNCCC#N, barrier 78.3 kcal/mol, ΔE -17.1 kcal/mol
C/N=C/[Si](C)(C)C.CBC
* CB(C)C/N=C/[Si](C)(C)C.[H][H], barrier 28.3 kcal/mol, ΔE 1.6 kcal/mol
* C/N=C(\B(C)C)[Si](C)(C)C.[H][H], barrier 32.6 kcal/mol, ΔE 2.8 kcal/mol
* C.C=[Si](C)/C=[N+](/C)[BH-](C)C, barrier 90.0 kcal/mol, ΔE 21.2 kcal/mol